Loss of hydrogen: 12 computed examples (gas phase, electronic energies; products apart; closed-shell steps only; from a machine-learned potential)

(barrier, reaction energy; kJ/mol)
C/C(=C\S)CCl → C=C(C=S)CCl.[H][H]: 242 ± 2, 141 ± 2
C/C=C(\O)N(C)COC → C=CC(=O)N(C)COC.[H][H]: 236 ± 3, 57 ± 3
COC1=C(F)NCOC1 → COC1=COCN=C1F.[H][H]: 294 ± 3, 98 ± 3
O[C@@]1(CF)C[C@H]1O[SiH3] → FC[C@]12C[C@H]1O[SiH2]O2.[H][H]: 170 ± 2, -46 ± 2
O[SiH](O)CCCl → O=[Si](O)CCCl.[H][H]: 259 ± 2, 181 ± 2
O[C@H](CF)[C@@H](O)P → O=C(CF)C(O)P.[H][H]: 390 ± 2, 96 ± 2
CCN/C(C)=C(/N)CO → CC/N=C(\C)C(=N)CO.[H][H]: 382 ± 3, 91 ± 3
CCCNC(C)O → CCCNC(C)=O.[H][H]: 311 ± 2, 24 ± 2
FCOC[SiH3] → FCOC=[SiH2].[H][H]: 368 ± 2, 233 ± 1
N=CC(F)(CO)CO → N=CC(F)(C=O)CO.[H][H]: 403 ± 2, 130 ± 2
CB(C)/C=N\[SiH2]F → CB1C=N[SiH](F)C1.[H][H]: 292 ± 2, 38 ± 2
CN(C)CNC(=O)C(N)F → CN(C)/C=N\C(=O)C(N)F.[H][H]: 372 ± 3, 127 ± 3